Easiest reactions found, calculated (electronic energies, gas phase; products apart; closed-shell steps only; from a machine-learned potential)

# C=NC(C)(F)CN
→ C=NC(=C)CN.F: activation energy 46.9 ± 0.5 kcal/mol   energy change 21.5 ± 0.5 kcal/mol  (loss of hydrogen fluoride)
→ C#[N+][C-](C)CN.F: activation energy 47.3 ± 0.6 kcal/mol   energy change 47.9 ± 0.5 kcal/mol  (loss of hydrogen fluoride)
→ C=N/C(C)=C\N.F: activation energy 51.3 ± 0.5 kcal/mol   energy change 17.1 ± 0.5 kcal/mol  (loss of hydrogen fluoride)
→ CC1(F)CNCN1: activation energy 51.5 ± 0.5 kcal/mol   energy change -8.6 ± 0.5 kcal/mol
→ C/N=C(/C)F.C=N: activation energy 51.7 ± 0.5 kcal/mol   energy change 21.4 ± 0.5 kcal/mol

---

# OCC1C=CCCC1
→ C1=CCCCC1.C=O: activation energy 47.2 ± 0.3 kcal/mol   energy change 19.6 ± 0.3 kcal/mol  (loss of formaldehyde)
→ C1CC[C@H]2OC[C@H]2C1: activation energy 71.6 ± 0.3 kcal/mol   energy change 10.1 ± 0.3 kcal/mol
→ C1C[C@H]2CO[C@@H](C1)C2: activation energy 78.4 ± 0.3 kcal/mol   energy change -8.3 ± 0.3 kcal/mol

---

# O=CC1OC12CC2
→ C=C.O=C=CC=O: activation energy 38.5 ± 2.1 kcal/mol   energy change -16.9 ± 0.3 kcal/mol  (loss of ethylene)
→ C=C1COC=CO1: activation energy 49.4 ± 0.3 kcal/mol   energy change -23.4 ± 0.3 kcal/mol
→ C1=COC2(CC2)O1: activation energy 53.2 ± 0.3 kcal/mol   energy change -9.9 ± 0.3 kcal/mol  ([1,3] shift of a group)
→ O=CC1(C=O)CC1: activation energy 59.7 ± 2.0 kcal/mol   energy change -35.2 ± 0.3 kcal/mol
→ O=C=CC1(O)CC1: activation energy 73.3 ± 0.4 kcal/mol   energy change -21.4 ± 0.3 kcal/mol
→ O/C=C1/OC12CC2: activation energy 74.6 ± 0.3 kcal/mol   energy change 21.2 ± 0.3 kcal/mol  ([1,3] hydrogen shift)
→ O=CC(O)C1=CC1: activation energy 77.5 ± 0.3 kcal/mol   energy change 5.3 ± 0.3 kcal/mol

---

# C[C@H]1C(=O)[C@H](C)OC[C@H]1C
→ C=CCOC(C)/C(O)=C/C: activation energy 61.8 ± 0.4 kcal/mol   energy change 28.2 ± 0.4 kcal/mol
→ C/C=C(/O)[C@H](C)[C@H](C)C=O: activation energy 71.5 ± 0.4 kcal/mol   energy change 11.5 ± 0.4 kcal/mol
→ C=CC(=O)[C@H](C)[C@H](C)CO: activation energy 71.8 ± 0.4 kcal/mol   energy change 11.7 ± 0.4 kcal/mol
→ CC1=C(O)[C@H](C)[C@H](C)CO1: activation energy 72.7 ± 0.4 kcal/mol   energy change 7.6 ± 0.4 kcal/mol  ([1,3] hydrogen shift)
→ C=C[C@H](C)CO[C@@H](C)C=O: activation energy 84.7 ± 0.5 kcal/mol   energy change 26.8 ± 0.4 kcal/mol
→ CC(=O)C(=O)C(C)C(C)C: activation energy 88.0 ± 2.0 kcal/mol   energy change -2.1 ± 0.4 kcal/mol